Easiest reactions found, calculated (gas phase, no zero-point energy; products apart, ions in contact; closed-shell steps only; machine-learned potential)

reaction, barrier, reaction energy (kJ/mol)
CC(N)(CO)CC(Cl)Cl -> CC(N)(/C=C\Cl)CO.Cl | 255 ± 3 | 80 ± 3
CC(N)(CO)CC(Cl)Cl -> CC([NH3+])(/C=C/Cl)CO.[Cl-] | 284 ± 3 | 36 ± 3
CC(N)(CO)CC(Cl)Cl -> CC([NH3+])([CH-]O)CC(Cl)Cl | 304 ± 3 | 291 ± 3
CC(N)(CO)CC(Cl)Cl -> C=C(CO)CC(Cl)Cl.N | 349 ± 3 | 80 ± 3
CC(N)(CO)CC(Cl)Cl -> CC(=N)CO.CC(Cl)Cl | 405 ± 3 | 58 ± 3
CC(N)(CO)CC(Cl)Cl -> C=O.CC(N)CC(Cl)Cl | 408 ± 3 | 93 ± 3
C[C@@]1(S/C=C/O)C[C@@H]2C[C@@H]21 -> C=C1C[C@@H]2C[C@H]12.OCC=S | 233 ± 3 | 118 ± 3
C[C@@]1(S/C=C/O)C[C@@H]2C[C@@H]21 -> C=CC/C=C(/C)S/C=C/O | 283 ± 9 | -42 ± 3
C[C@@]1(S/C=C/O)C[C@@H]2C[C@@H]21 -> C#CS[C@]1(C)C[C@@H]2C[C@@H]21.O | 322 ± 3 | 117 ± 3